Calculated reactions, lowest barriers found (gas phase, electronic energies; reactants and products apart; closed-shell steps only; from a machine-learned potential)

From CCC(O)(O)P
  CCC(=O)P.O   barrier 44 ± 1 kcal/mol; ΔE 5 ± 1 kcal/mol
  CCC(=O)O.P   barrier 50 ± 1 kcal/mol; ΔE -6 ± 1 kcal/mol
  CCC(O)=P.O   barrier 50 ± 1 kcal/mol; ΔE 10 ± 1 kcal/mol
  CCC(O)PO   barrier 55 ± 1 kcal/mol; ΔE -12 ± 1 kcal/mol
  C/C=C(\O)P.O   barrier 70 ± 1 kcal/mol; ΔE 14 ± 1 kcal/mol
  CC.O=C(O)P   barrier 82 ± 1 kcal/mol; ΔE -2 ± 1 kcal/mol
  CCPC(=O)O.[H][H]   barrier 88 ± 1 kcal/mol; ΔE 6 ± 1 kcal/mol


From C=CCC(C#COC)C=S
  C=CCC(=C=CC=S)OC   barrier 26 ± 1 kcal/mol; ΔE -17 ± 1 kcal/mol
  C=CCc1csc(OC)c1   barrier 29 ± 1 kcal/mol; ΔE -59 ± 1 kcal/mol
  C=CCS/C=C/C#COC   barrier 30 ± 1 kcal/mol; ΔE -2 ± 1 kcal/mol
  C=CCC1=C=C(OC)SC1   barrier 32 ± 1 kcal/mol; ΔE -7 ± 1 kcal/mol
  C=CC.COC#CC=C=S   barrier 64 ± 1 kcal/mol; ΔE 22 ± 1 kcal/mol


From C/N=C1\CSC2CN12
  C/N=C1\CSC(C)=N1   barrier 48 ± 2 kcal/mol; ΔE -33 ± 1 kcal/mol
  CNC1=[N+]2[CH-]C2SC1   barrier 100 ± 1 kcal/mol; ΔE 52 ± 1 kcal/mol


From C=CC(=S)ON.N[C@H]1N[C@H]2C[C@@H]12
  C/C=C(/ON)SN[C@H]1N[C@H]2C[C@@H]12   barrier 54 ± 1 kcal/mol; ΔE 5 ± 1 kcal/mol
  C/C=C(/ON)S[C@H]1[C@@H]2N[C@H](N)[C@@H]21   barrier 60 ± 1 kcal/mol; ΔE -6 ± 1 kcal/mol


From CO[Si](C)(S)SC
  CO[Si](C)([S-])[SH+]C   barrier 31 ± 1 kcal/mol; ΔE 22 ± 1 kcal/mol
  C[OH+][Si](C)([S-])SC   barrier 37 ± 1 kcal/mol; ΔE 27 ± 1 kcal/mol
  C.CO[Si](=S)SC   barrier 52 ± 1 kcal/mol; ΔE 17 ± 1 kcal/mol
  CO[Si]1(C)CS1.S   barrier 74 ± 1 kcal/mol; ΔE 43 ± 1 kcal/mol
  C=[Si](OC)SC.S   barrier 79 ± 1 kcal/mol; ΔE 73 ± 1 kcal/mol


From C=CC(=C)C(CO)C(C)=O
  C=CC(=C)/C=C(\C)O.C=O   barrier 39 ± 1 kcal/mol; ΔE 31 ± 1 kcal/mol
  C=CC(=C)/C(CO)=C(/C)O   barrier 71 ± 1 kcal/mol; ΔE 11 ± 1 kcal/mol
  C=C1CCOCC1C(C)=O   barrier 71 ± 1 kcal/mol; ΔE -7 ± 1 kcal/mol
  C=C[C@H]1COC[C@@H]1C(C)=O   barrier 77 ± 1 kcal/mol; ΔE -2 ± 1 kcal/mol


From C/C=C(\Cl)CN.NC1(P)CC1
  C[C@H](PC1(N)CC1)[C@H](Cl)CN   barrier 48 ± 1 kcal/mol; ΔE -21 ± 1 kcal/mol


From N[C@H]1O[C@@H]2C[C@@]1(O)OO2
  N=C[C@@]1(O)C[C@@H](O)OO1   barrier 47 ± 1 kcal/mol; ΔE 3 ± 1 kcal/mol
  N[C@H]1O[C@@H](OO)CC1=O   barrier 54 ± 1 kcal/mol; ΔE 0 ± 1 kcal/mol


From NC1=C2NOC1(O)CCN2O
  N=C1N(O)CC[C@]2(O)O[C@]12N   barrier 4 ± 1 kcal/mol; ΔE -76 ± 1 kcal/mol


From CC(CO)(CO)N=O
  C/C(CO)=N\O.C=O   barrier 35 ± 1 kcal/mol; ΔE 4 ± 1 kcal/mol
  C/C(CO)=N/O.C=O   barrier 37 ± 1 kcal/mol; ΔE 5 ± 1 kcal/mol
  CC1(CO)CON1O   barrier 68 ± 1 kcal/mol; ΔE 28 ± 1 kcal/mol
  CC(C=O)(CO)N=O.[H][H]   barrier 92 ± 1 kcal/mol; ΔE 30 ± 1 kcal/mol


From CC(C)(C)/C(N)=C(\O)S
  CC(C)(C)C(N)=C=S.O   barrier 44 ± 1 kcal/mol; ΔE 17 ± 1 kcal/mol
  CC(C)(C)C(N)=C=O.S   barrier 54 ± 1 kcal/mol; ΔE 18 ± 1 kcal/mol


From CC(Cl)=C=S.NOC(N)=C=S
  C/C(Cl)=C(/[S-])C(=S)C(=[NH2+])ON   barrier 7 ± 1 kcal/mol; ΔE -41 ± 1 kcal/mol
  CC(Cl)(C#[S+])/C([S-])=C(\N)ON   barrier 18 ± 2 kcal/mol; ΔE -7 ± 2 kcal/mol